Computed reactions and their energies (gas phase, no zero-point energy; products apart; closed-shell steps only; from a machine-learned potential, ±2 kJ/mol)

reaction, reaction energy (kJ/mol)
C[C@H]1CB[C@@H](Cl)CO1>>CC1=[O+]CC(Cl)[BH2-]C1,65
C[C@H]1CB[C@@H](Cl)CO1>>CC1CB(Cl)CCO1,-160
C[C@H]1CB[C@@H](Cl)CO1>>CC1C[BH-](Cl)CC=[O+]1,-34
C[C@H]1CB[C@@H](Cl)CO1>>C[C@H]1C[BH2-][C@@H](Cl)C=[O+]1,105
C[C@H]1CB[C@@H](Cl)CO1>>C=CCl.CC1CBO1,17
C[C@H]1CB[C@@H](Cl)CO1>>C=C(Cl)BCC(C)O,34
C[C@H]1CB[C@@H](Cl)CO1>>B=CC(C)OCCCl,195
C#CC(F)C(O)(O)F>>C#CC(F)C(=O)O.F,14
C#CC(F)C(O)(O)F>>C#CC(F)C(=O)F.O,43
C#CC(F)C(O)(O)F>>C=C=CF.O=C(O)F,17
C#CC(F)C(O)(O)F>>C#CC(F)=C(O)O.F,86
C#CC(F)C(O)(O)F>>OC(O)(F)C=C=CF,7
C#CC(F)C(O)(O)F>>C=C1O[C@](O)(F)[C@@H]1F,-27
CC1CCB(N)C1=O>>CC(=C=O)CCBN,96
CC1CCB(N)C1=O>>C=CC(C)C(=O)BN,99
CC1CCB(N)C1=O>>C[C@H]1CCB2N[C@]21O,247
CC1CCB(N)C1=O>>C/C=C/CB(N)C=O,79
CC1CCB(N)C1=O>>CC1=C(O)B(N)CC1,-5
CC1CCB(N)C1=O>>CCC(C)C(=O)B=N,126
CC1CCB(N)C1=O>>CC(C=O)CCB=N,106
CC1CCB(N)C1=O>>C[C@H]1[C@@H]2CB(N)[C@@]12O,148